Calculated reactions, lowest barriers found (gas phase, no zero-point energy; products apart, ions in contact; closed-shell steps only; from a machine-learned potential)

**C/N=N\C[C@](C)(N)[C@H](N)OC**
1. CC[C@](C)(N)[C@H](N)OC.N#N; barrier 221 ± 9 kJ/mol, energy change -256 ± 3 kJ/mol
2. C/N=N\CC(C)(N)C=N.CO; barrier 227 ± 3 kJ/mol, energy change 77 ± 3 kJ/mol
3. C=C(N)C(N)OC.C=NNC; barrier 231 ± 3 kJ/mol, energy change 71 ± 3 kJ/mol

* * *

**C=C(C)C1(C)NS1**
1. C=C(C)/C(C)=[NH+]/[S-]; barrier 97 ± 2 kJ/mol, energy change -28 ± 2 kJ/mol
2. C=C(C)/C(C)=[NH+]\[S-]; barrier 163 ± 9 kJ/mol, energy change -14 ± 2 kJ/mol

* * *

**CNC(C)(O)Br**
1. Br.CNC(C)=O; barrier 13 ± 2 kJ/mol, energy change -8 ± 2 kJ/mol
2. C/[NH+]=C(/C)O.[Br-]; barrier 32 ± 2 kJ/mol, energy change -10 ± 2 kJ/mol
3. CC(=O)Br.CN; barrier 163 ± 2 kJ/mol, energy change 46 ± 2 kJ/mol
4. C/N=C(\C)Br.O; barrier 273 ± 2 kJ/mol, energy change 75 ± 2 kJ/mol
5. CC(C)(O)NBr; barrier 304 ± 2 kJ/mol, energy change 71 ± 2 kJ/mol

* * *

**C[C@H]1C(=S)CS[C@@]1(C)O**
1. C/C=C(\S)CSC(C)=O; barrier 178 ± 3 kJ/mol, energy change 11 ± 3 kJ/mol
2. CC(=O)C(C)C(=S)CS; barrier 193 ± 3 kJ/mol, energy change 37 ± 3 kJ/mol
3. CC1=C(S)CSC1(C)O; barrier 267 ± 3 kJ/mol, energy change -4 ± 3 kJ/mol
4. C=C1SCC(=S)C1C.O; barrier 284 ± 3 kJ/mol, energy change 70 ± 3 kJ/mol
5. C.CC1C(=O)SCC1=S; barrier 366 ± 3 kJ/mol, energy change 18 ± 3 kJ/mol

* * *

**C/N=C1/C[C@H]2S[C@@H]12**
1. C/N=C1\C=C(S)C1; barrier 200 ± 9 kJ/mol, energy change -7 ± 2 kJ/mol
2. C/N=C1/CC=C1S; barrier 234 ± 9 kJ/mol, energy change 4 ± 2 kJ/mol
3. C/N=C1/CC=CS1; barrier 244 ± 9 kJ/mol, energy change -120 ± 2 kJ/mol
4. C/N=C1/C=CC1S; barrier 261 ± 2 kJ/mol, energy change 9 ± 2 kJ/mol
5. C=NC1=CC(S)C1; barrier 265 ± 2 kJ/mol, energy change 14 ± 2 kJ/mol
6. C/N=C1\C=CSC1; barrier 270 ± 9 kJ/mol, energy change -111 ± 2 kJ/mol

* * *

**CCCSC=C=O**
1. CC/C=[S+]\C=C\[O-]; barrier 202 ± 2 kJ/mol, energy change 107 ± 2 kJ/mol
2. C=CC.O=CC=S; barrier 238 ± 2 kJ/mol, energy change 110 ± 2 kJ/mol
3. O=CC1CCCS1; barrier 272 ± 9 kJ/mol, energy change -76 ± 2 kJ/mol
4. O=C1CCCSC1; barrier 276 ± 2 kJ/mol, energy change -95 ± 2 kJ/mol
5. C=C=O.CCC=S; barrier 293 ± 2 kJ/mol, energy change 86 ± 2 kJ/mol
6. CC1CSC=C1O; barrier 314 ± 2 kJ/mol, energy change -48 ± 2 kJ/mol
7. C=CC.O=C=CS; barrier 317 ± 2 kJ/mol, energy change 104 ± 2 kJ/mol

* * *

**CC1(C)CCP1**
1. C=C.CC(C)=P; barrier 266 ± 9 kJ/mol, energy change 121 ± 2 kJ/mol
2. C=C(C)C.C=P; barrier 297 ± 9 kJ/mol, energy change 121 ± 2 kJ/mol
3. C.CC1=PCC1; barrier 376 ± 9 kJ/mol, energy change 73 ± 2 kJ/mol
4. CCP=C(C)C; barrier 436 ± 2 kJ/mol, energy change 5 ± 2 kJ/mol

* * *

**[SiH3]CC1=CNN1**
1. N=CC(=N)C[SiH3]; barrier 104 ± 2 kJ/mol, energy change -182 ± 2 kJ/mol
2. [SiH3]CC1C=[NH+][N-]1; barrier 185 ± 2 kJ/mol, energy change 75 ± 2 kJ/mol
3. [SiH3]CC1=[NH+][N-]C1; barrier 188 ± 2 kJ/mol, energy change 76 ± 2 kJ/mol
4. [SiH2-]CC1=[NH+]NC1; barrier 223 ± 2 kJ/mol, energy change 128 ± 2 kJ/mol
5. [SiH3]CC1[C]NN1; barrier 245 ± 2 kJ/mol, energy change 132 ± 2 kJ/mol